Calculated reaction path (gas phase, no zero-point energy; machine-learned potential, ±0.6 kcal/mol)

C#C/N=C(/O)C(=O)C=C → O=C1[C@H]2CC=C=N[C@@]12O

Start (Å)
C 1.540 1.186 -2.336
C 1.439 1.297 -1.140
N 1.428 1.471 0.197
C 0.480 0.970 0.883
O 0.452 1.107 2.210
C -0.696 0.175 0.350
O -1.645 0.761 -0.115
C -0.574 -1.298 0.431
C -1.534 -2.083 -0.062
H 1.604 1.087 -3.391
H 1.226 1.633 2.457
H 0.316 -1.703 0.891
H -2.409 -1.642 -0.521
H -1.459 -3.158 -0.018

Saddle point (Å), 37.9 kcal/mol above the start
C 0.564 -0.048 -1.768
C 1.133 0.785 -0.988
N 1.329 1.075 0.279
C 0.306 1.019 1.094
O 0.494 1.226 2.391
C -1.019 0.432 0.677
O -1.998 1.037 0.321
C -0.634 -0.969 0.459
C -0.466 -1.291 -0.905
H 0.386 -0.094 -2.824
H 1.444 1.363 2.523
H -0.029 -1.439 1.224
H -1.321 -1.040 -1.525
H -0.023 -2.254 -1.127

Product (Å), 29.7 kcal/mol from the start
C 0.359 0.001 -1.813
C 1.060 0.837 -1.070
N 1.375 1.045 0.115
C 0.279 0.741 1.001
O 0.533 0.907 2.333
C -1.137 0.721 0.552
O -2.111 1.365 0.303
C -0.472 -0.596 0.472
C -0.091 -1.148 -0.904
H -0.064 0.193 -2.782
H 1.414 0.558 2.506
H -0.671 -1.301 1.270
H -0.971 -1.594 -1.363
H 0.664 -1.926 -0.786

Changing bonds at start, saddle and product (Å; atoms numbered as listed): C1–C9 5.03, 1.83, 1.53; C4–C8 2.54, 2.29, 1.62